Easiest reactions found, calculated (electronic energies, gas phase; reactants and products apart; closed-shell steps only)

product, reaction energy, barrier (kcal/mol)

**CCCC(C)(CO)C1=CS1**
CC1(CO)CCCCC1=S	-51.1 ± 0.7	30.5 ± 0.7
CCCC(C)(C=C=S)CO	-25.9 ± 0.7	31.8 ± 2.1
C=O.CCC/C(C)=C1\CS1	-3.0 ± 0.7	32.7 ± 0.7
CCC[C@@]1(C)CO[C@H]1C=S	-16.6 ± 0.7	49.0 ± 0.7

**CCC#CC#CS**
CCC#CC=C=S	-9.3 ± 0.5	41.9 ± 0.5
CC=C=C=C=CS	6.5 ± 0.5	79.6 ± 0.5
SC=C=C=C1CC1	16.3 ± 0.5	88.1 ± 0.5

**C=CN/C(S)=C(/C)CC**
C=C[NH2+]/C([S-])=C(/C)CC	22.8 ± 0.6	31.9 ± 0.6
C=CNC(=S)C(C)CC	-17.7 ± 0.6	48.2 ± 0.6
C/C=C(/C)[C@@]1(S)N[C@H]1C	5.8 ± 0.6	52.4 ± 0.6
C=CN=C=C(C)CC.S	25.4 ± 0.6	56.8 ± 0.6
CCC1(C)CCN=C1S	-24.9 ± 0.6	72.9 ± 0.6

**BrC#CC1CC1.OC(O)SCBr**
OC(O/C(Br)=C/C1CC1)SCBr	-31.4 ± 0.8	59.1 ± 0.8